Easiest reactions found, calculated (gas phase, electronic energies; reactants and products apart; closed-shell steps only; machine-learned potential)

product, barrier, reaction energy (kcal/mol)

# CC(C)(C#N)CO
C=O.CC(C)=C=N	54.0 ± 0.5	47.3 ± 0.5  (loss of formaldehyde)
CC1(C)COC1=N	79.7 ± 0.5	12.4 ± 0.5
C=C(C)C#N.CO	82.3 ± 2.1	27.2 ± 0.5  (loss of methanol)
CC(C)(C#N)C=O.[H][H]	92.9 ± 0.5	28.0 ± 0.5  (loss of hydrogen)
C=O.CC(C)C#N	96.0 ± 0.5	20.5 ± 0.5  (loss of formaldehyde)
CCC(C)(O)C#N	109.0 ± 0.5	0.2 ± 0.5

# C=C1NO[C@H]([SiH3])S[C@@H]1C
CC(=N)C(C)SC(=O)[SiH3]	28.0 ± 0.7	-46.8 ± 0.7
CC1=NO[C@H]([SiH3])S[C@@H]1C	59.4 ± 0.6	-9.8 ± 0.6  ([1,3] hydrogen shift)
C=C(NO)C(C)SC=[SiH2]	70.6 ± 0.6	25.1 ± 0.6

# C=C(C)/C(NC)=C(/CC)CBr
C=[NH+][C-](C(=C)C)C(CC)CBr	52.1 ± 0.8	24.4 ± 0.8  ([1,4] hydrogen shift)

# CSC(=N)SC.F/C(Br)=C\S
CSC(=N)[C@H](S)[C@@](F)(Br)SC	58.3 ± 0.8	-21.9 ± 0.8

# C=CN([SiH3])C(=N)N
C/C=[N+](/[SiH3])C(=N)[NH-]	49.8 ± 0.5	38.9 ± 0.5  ([1,5] hydrogen shift)
C/C=N\[SiH3].N#CN	56.3 ± 0.5	23.0 ± 0.5
C=C[NH+]([SiH3])C(=N)[NH-]	58.6 ± 0.5	49.8 ± 0.5  ([1,3] hydrogen shift)
C=CN[SiH3].N=C=N	58.7 ± 0.5	23.4 ± 0.5
C/C=N\[SiH3].N=C=N	69.5 ± 0.5	26.5 ± 0.5
C=CN[SiH3].N#CN	73.7 ± 0.5	19.9 ± 0.5
C#C.NC(N)=N[SiH3]	74.0 ± 0.5	33.5 ± 0.5  (loss of acetylene)
CC1N=C(N)N1[SiH3]	87.8 ± 0.5	7.7 ± 0.5

# O=P1(O)OC[SiH3-]O1
COP(=O)([O-])O[SiH3]	29.5 ± 0.5	-21.1 ± 0.5